Hydrogen transfer between molecules, calculated (gas phase, no zero-point energy; relative to separate molecules; machine-learned potential)

(barrier; kcal/mol)
O=C(F)CO.[CH2-][S+](C)C | C[S+](C)C.O=C(F)C[O-] | -4 ± 1
C/N=C\N(C)P.ONC(S)PCl | CN/C=[N+](/C)P.ONC([S-])PCl | 2 ± 1
O/C(F)=C(/O)P.O=C=C=NSS | O=C=C/N=[S+]/S.[O-]/C(P)=C(/O)F | 25 ± 2
C[C@H]1O[C@@]1(F)Br.S=C(Cl)C1=CC1 | CC1=[O+]C1(F)Br.[S-]C(Cl)=C1CC1 | 40 ± 2